Calculated reaction energies (gas phase, electronic energies; products apart; closed-shell steps only; ±0.8 kcal/mol)

product, reaction energy (kcal/mol)

Reactions of CC(=O)O/N=C/C(C)C
CC(=O)O.CC(C)C#N	-35.6
C=C=O.CC(C)/C=[NH+]/[O-]	46.9
C=C=O.CC(C)CN=O	50.0

---

Reactions of N#C/C=N/OC(=O)CC1CC1
N#CC#N.O=C(O)CC1CC1	-28.4
N#CCN=O.O=C=CC1CC1	48.3
N#C/C=N/O/C(O)=C\C1CC1	21.8

---

Reactions of COCC(=O)O/N=C/N(C)C
C=C(O)O/N=C/N(C)C.C=O	27.9

---

Reactions of C#CC/C=N/OC(=O)CC1CCC1
C#CCC#N.O=C(O)CC1CCC1	-33.0
C#C/C=C/NOC(=O)CC1CCC1	3.5

---

Reactions of C#CCCC(=O)O/N=C/CC
C#CCCC(=O)O.CCC#N	-35.5
C=C=COC(=C)O/N=C/CC	36.3
CC/C=N/OC1CC=C=CO1	38.5

---

Reactions of CO/C=N/OC(=O)COc1ccccc1
COC#N.O=C(O)COc1ccccc1	-19.3